Computed reactions and their energies (gas phase, no zero-point energy; relative to separate molecules; products apart, ions in contact; closed-shell steps only)

reaction, reaction energy (eV)
C=C1OC(=O)C1=C>>C=C=C=C.O=C=O,0.24 ± 0.02
C#CC1(O)C/C1=N\C>>C#CC(=O)C(=C)NC,-1.57 ± 0.02
C#CC1(O)C/C1=N\C>>C=N[C@@]12C[C@]1(O)C2=C,-0.15 ± 0.03
C=C(O)OC(C)Cl>>C=COC(=C)O.Cl,0.93 ± 0.02
C=C(O)OC(C)Cl>>C=CCl.CC(=O)O,-0.29 ± 0.02
C=C(O)OC(C)Cl>>C=C=O.CC(O)Cl,0.49 ± 0.02
C=C(O)OC(C)Cl>>CC(=O)OC(C)Cl,-1.12 ± 0.02
C[SiH2]/C(S)=N\C(C)PON>>C[SiH2]C(=S)NC(C)PON,-0.68 ± 0.03
C[SiH2]/C(S)=N\C(C)PON>>C[SiH2]NOPC(C)/N=C/S,-0.33 ± 0.03
C[SiH2]/C(S)=N\C(C)PON>>C[SiH2][C@@]1(S)NOP[C@H](C)N1,-0.11 ± 0.03
C#CC(=C=C=CC)NC>>C=C=C=C=C=CC.C=N,1.04 ± 0.03
C#CC(=C=C=CC)NC>>C#CC(C#CC=C)NC,0.18 ± 0.03
CCC(SC)C(C)(C)N>>C/C=C/C(C)(C)N.CS,0.93 ± 0.03
CCC(SC)C(C)(C)N>>C=C(C)C(CC)SC.N,0.61 ± 0.03
CCC(SC)C(C)(C)N>>CC(C)=N.CCCSC,0.67 ± 0.03
CCC(SC)C(C)(C)N>>C.CCC(SC)C(C)=N,0.48 ± 0.03
C/C(=C(/O)CCO)N(C)C>>C=C(O)C(C)N(C)C.C=O,0.96 ± 0.03
C/C(=C(/O)CCO)N(C)C>>CC(C([O-])CCO)=[N+](C)C,1.29 ± 0.03
C/C(=C(/O)CCO)N(C)C>>CC(=C=CCO)N(C)C.O,1.34 ± 0.03
C/C(=C(/O)CCO)N(C)C>>C/C(O)=C(\C)N(C)C.C=O,0.84 ± 0.03
CC(C)=C(C)CN>>C=C(C)C(=C)C.N,0.40 ± 0.02
CC(C)=C(C)CN>>C=C(C)C(C)(C)N,-0.12 ± 0.02
CC(C)=C(C)CN>>C/C(=C\N)C(C)C,-0.19 ± 0.02
CC(C)=C(C)CN>>CC(C)C1(C)CN1,0.33 ± 0.02
C=CC(=S)C#CNC>>C=CC(S)=C=C=NC,0.16 ± 0.03
C=CC(=S)C#CNC>>CN=C=C1C(=S)C1C,0.50 ± 0.03
C=CC(=S)C#CNC>>C=CC1=C(/C=N\C)S1,0.46 ± 0.03
ClOC1CO1.Sc1c[nH]oss1>>OC1CO1.S=C1C=[NH+]OSS1.[Cl-],0.17 ± 0.09
C=CC(N)SN>>NC1CCNS1,-0.55 ± 0.02
C=CC(N)SN>>C[C@@H]1N[C@H]1SN,0.35 ± 0.02
CC[C@@](N)(CBr)[C@](N)(O)CN>>CCC(N)(CBr)C(=N)CN.O,0.49 ± 0.03
CC[C@@](N)(CBr)[C@](N)(O)CN>>CCC(N)(CBr)/C(O)=C/N.N,0.61 ± 0.03
CC[C@@](N)(CBr)[C@](N)(O)CN>>CC[C@](N)(CN)[C@@](N)(O)CBr,0.12 ± 0.03